C=CC=O with 10 partners: lowest calculated barriers found (gas phase, no zero-point energy; relative to the pair in contact; products in contact; closed-shell steps only; from a machine-learned potential)

| partner | products | barrier (kcal/mol) | reaction energy (kcal/mol) |
|---|---|---|---|
| hydroxide | O.[CH-]=CC=O | 5.5 ± 0.2 | 2.5 ± 0.2 |
| methoxide | C=C=C[O-].CO | 6.7 ± 0.2 | 4.2 ± 0.2 |
| fluoride | [O-]/C=C/CF | 7.2 ± 0.4 | -2.0 ± 0.4 |
| azide ion | [N-]=[N+]=NC/C=C\[O-] | 8.7 ± 0.5 | 7.0 ± 0.5 |
| cyanide | N#CC/C=C\[O-] | 11.6 ± 0.4 | -14.7 ± 0.4 |
| methaniminium | C1=COC[NH2+]C1 | 18.6 ± 0.4 | -14.4 ± 0.4 |
| nitronium | O=[N+]([O-])CC1C=[O+]1 | 25.5 ± 0.5 | 17.1 ± 0.5 |
| nitrite | C=CC(=O)[O-].N=O | 38.9 ± 0.5 | -19.0 ± 2.1 |
| dihydrogen phosphate | C=CC(O)OP(=O)([O-])O | 39.1 ± 0.6 | -8.1 ± 0.6 |
| bromide | C=C=CO.[Br-] | 57.6 ± 0.4 | 18.9 ± 0.3 |